Calculated relative energies of isomers, kcal/mol (gas phase, electronic energies; best shapes found; machine-learned potential)

| isomer | energy |
|---|---|
| CNC1=C(C#N)C(=O)C1Cl | 0.0 |
| CN/C=C(\Cl)C(=C=O)C#N | 12.9 ± 0.7 |
| CN/C=C(\C#N)C(Cl)=C=O | 15.0 ± 0.7 |
| CN[C@@H]1[C@@]2(C#N)C(=O)[C@@]12Cl | 44.1 ± 0.7 |

| isomer | energy |
|---|---|
| C/N=C(/C=O)N=O | 0.0 |
| CN1ON=C1C=O | 15.8 ± 2.1 |
| CN1OC=C1N=O | 46.1 ± 2.1 |

| isomer | energy |
|---|---|
| C=C=C(C=N)C(=N)CN | 0.0 |
| C=C=C=C(CN)/N=C/N | 6.7 ± 0.6 |
| C=C=C=C(CN)/N=C\N | 6.9 ± 0.6 |
| C=C=C1C(CN)=NC1N | 12.3 ± 0.6 |

| isomer | energy |
|---|---|
| C/[O+]=C1/C=C[BH2-]O1 | 0.0 |
| B/C=C(\C=O)OC | 36.7 ± 0.5 |
| BOC1=CC1OC | 55.5 ± 0.5 |
| B[C@H]1C(=O)[C@H]1OC | 64.3 ± 0.5 |
| B=CC(C=O)OC | 65.9 ± 0.5 |